Isomers by computed energy, kcal/mol (gas phase, no zero-point energy; best shapes found; from a machine-learned potential, ±0.5 kcal/mol)

C[SiH2]C1CC1  0
C=C(C)C[SiH3]  1
C/C=C/C[SiH3]  2
CC/C=C/[SiH3]  3
CC/C=C\[SiH3]  4
C=CCC[SiH3]  6
[SiH3]CC1CC1  11

---

C1C[C@H]2CC[C@H](C2)[SiH2]1  0
C=C1CCCCC[SiH2]1  16
C=C(C)[Si@H]1CC[C@@H]1C  25
C=CCC[SiH2]C(=C)C  32

---

CC(=O)/N=C(/C)[O-]  0
CC(=O)CC(=N)[O-]  11
C=C(O)/N=C(/C)[O-]  11
C=C([O-])NC(C)=O  14
C=C([O-])NC(=C)O  27
C=C([O-])/N=C(\C)O  32
C=C1[N-]C(C)(O)O1  50

---

CN(C)C[SiH]1C=CC=CO1  0
CN(C)C[SiH2]c1ccco1  27
CN(C)C[SiH2]C#CCC=O  52
CN(C)C[Si@H]1[C@H]2C=CO[C@H]21  60
CN(C)C/[SiH]=C1\C=CCO1  64
CN1C[SiH2][C@H]2C=C[C@H](C1)O2  71